Calculated relative energies of isomers, kcal/mol (gas phase, electronic energies; best shapes found; ±0.6 kcal/mol)

isomer,energy
Cn1cncc1Cl,0.0
C/N=C1/C=NC1Cl,42.3
C=NC1(Cl)C=NC1,44.5
C=NC1NC=C1Cl,52.1
CN1[C@H]2N=C[C@]21Cl,75.8

---

isomer,energy
S/P=C/NCCl,0.0
ClCNC1PS1,0.3
S=[PH]=CNCCl,6.7

---

isomer,energy
CN1C=CCOC1(O)Cl,0.0
CN1C[C@H]2CO[C@]1(Cl)O2,11.2
CN(CC=O)C1(Cl)CO1,31.2
C[NH+]1CC(C=O)O[C-]1Cl,55.1

---

isomer,energy
CC1CSC/C1=C/N,0.0
C=C1[C@H](C)CS[C@H]1N,1.2
C[C@@H]1CS[C@H]2N[C@@]12C,9.8
C/C(=C/N)C(C)C=S,13.4
C/C(=C\N)C(C)C=S,15.1
C=C(C=N)C(C)CS,15.8
C=C1[C@@H]([S-])[NH2+]C[C@H]1C,27.7